Calculated reaction energies (gas phase, no zero-point energy; reactants and products apart; closed-shell steps only; from a machine-learned potential)

{"reactant": "C=C(C)O/C(F)=C/C", "reactions_kcal_mol": [{"product": "C#CC.CCC(=O)F", "reaction_energy": 5, "error": 1}, {"product": "C=C=C.CCC(=O)F", "reaction_energy": 7, "error": 1}, {"product": "C=C[C-](F)[O+]=C(C)C", "reaction_energy": 46, "error": 2, "type": "[1,6] hydrogen shift"}, {"product": "CC#CF.CC(C)=O", "reaction_energy": 36, "error": 1, "type": "loss of acetone"}]}
{"reactant": "BrC1=CCN1.N=C=CC(N)S", "reactions_kcal_mol": [{"product": "N#C[C@@H]([C@@H](N)S)[C@@]1(Br)CCN1", "reaction_energy": -61, "error": 1, "type": "addition"}, {"product": "N/C(=C\\[C@@H](N)S)[C@H]1CN=C1Br", "reaction_energy": -45, "error": 1, "type": "addition"}, {"product": "N=C1[C@@H]([C@@H](N)S)[C@H]2CN[C@@]12Br", "reaction_energy": -36, "error": 1, "type": "[2+2] cycloaddition"}, {"product": "N=C(C[C@@H](N)S)[C@H]1CN=C1Br", "reaction_energy": -45, "error": 1, "type": "addition"}, {"product": "N=C[C@@H]([C@@H](N)S)[C@H]1CN=C1Br", "reaction_energy": -43, "error": 1, "type": "addition"}, {"product": "N=C[C@@H]([C@H](N)S)[C@]1(Br)C=CN1", "reaction_energy": -30, "error": 1, "type": "addition"}]}
{"reactant": "C/N=C1\\CC1S.O=C1CCSN1", "reactions_kcal_mol": [{"product": "C/N=C(/CCS)OC1=NSCC1", "reaction_energy": -36, "error": 1}, {"product": "C/N=C(/C(C)S)N1SCCC1=O", "reaction_energy": -47, "error": 1}]}
{"reactant": "CC1=C(Cl)C1S.F[C@@H]1[C@H](F)[C@H]1Cl", "reactions_kcal_mol": [{"product": "C[C@@]1(F)[C@@H](S)[C@]1(Cl)[C@@H]1[C@H](F)[C@H]1Cl", "reaction_energy": -51, "error": 1}]}
{"reactant": "CC/C(S)=C/S.S=C/N=C1/CN1", "reactions_kcal_mol": [{"product": "CCC(=S)[C@@H](S)[C@@H](S)/N=C1/CN1", "reaction_energy": -24, "error": 1, "type": "addition"}, {"product": "CC[C@@]1(S)[C@H](S)[C@@]2(CN2)N1C=S", "reaction_energy": -37, "error": 1, "type": "[2+2] cycloaddition"}, {"product": "CC/C(S)=C/S/C(CN)=N\\C=S", "reaction_energy": -51, "error": 1}, {"product": "C/C=C(/S)[C@@H](S)[C@@H](S)/N=C1/CN1", "reaction_energy": -19, "error": 1, "type": "addition"}, {"product": "C/C=C(/S)C=S.S/C=N/C1CN1", "reaction_energy": -11, "error": 1}, {"product": "CC/C(=C/S)SC(S)/N=C1/CN1", "reaction_energy": -18, "error": 1, "type": "addition"}]}
{"reactant": "CCC1=NCNC1(C)[SiH3]", "reactions_kcal_mol": [{"product": "C.CCc1nc[nH]c1[SiH3]", "reaction_energy": -10, "error": 1, "type": "loss of methane"}, {"product": "CCC1=NCN[SiH2]C1C", "reaction_energy": -21, "error": 1}, {"product": "C/C=C1/NCNC1(C)[SiH3]", "reaction_energy": 10, "error": 1, "type": "[1,3] hydrogen shift"}, {"product": "CC/C=N/C/N=C(\\C)[SiH3]", "reaction_energy": 21, "error": 1}, {"product": "C=NC(C)([SiH3])C(=N)CC", "reaction_energy": 17, "error": 1}, {"product": "CCC1=N[CH-][NH2+]C1(C)[SiH3]", "reaction_energy": 51, "error": 1, "type": "[1,2] hydrogen shift"}]}
{"reactant": "CC1=NC#S#C1.CCN=C=S", "reactions_kcal_mol": [{"product": "CC/N=C(/[S-])c1sc#[n+]c1C", "reaction_energy": -30, "error": 2, "type": "addition"}]}
{"reactant": "C[C@@H](S)[C@H]1CO[C@@H]1C", "reactions_kcal_mol": [{"product": "C=C[C@H](CO)[C@@H](C)S", "reaction_energy": -3, "error": 1}, {"product": "C=CC(C)S.CC=O", "reaction_energy": 7, "error": 1, "type": "retro-[2+2] cycloaddition"}, {"product": "C/C=C/C(C)S.C=O", "reaction_energy": 12, "error": 1, "type": "retro-[2+2] cycloaddition"}, {"product": "C=C[C@H]1CO[C@@H]1C.S", "reaction_energy": 23, "error": 1, "type": "loss of hydrogen sulfide"}, {"product": "C[C@@H](S)[C-]1C[OH+][C@@H]1C", "reaction_energy": 82, "error": 1, "type": "hydrogen shift"}]}
{"reactant": "C=CC1CON1.CC(P)CCl", "reactions_kcal_mol": [{"product": "C[C@@H](CCl)P[C@H](C)[C@@H]1CON1", "reaction_energy": -27, "error": 1, "type": "addition"}, {"product": "C[C@@H](CCl)PCC[C@@H]1CON1", "reaction_energy": -26, "error": 1, "type": "addition"}]}
{"reactant": "CON(C)CC(S)C=O", "reactions_kcal_mol": [{"product": "CON(C)C[C@@H]1S[C@H]1O", "reaction_energy": 7, "error": 1}, {"product": "C=NCC(S)C=O.CO", "reaction_energy": -15, "error": 1, "type": "loss of methanol"}, {"product": "C/N=C/C(S)C=O.CO", "reaction_energy": -17, "error": 1, "type": "loss of methanol"}, {"product": "CON(C)CC1SC1=O.[H][H]", "reaction_energy": 32, "error": 1, "type": "loss of hydrogen"}, {"product": "CON(C)C/C(S)=C\\O", "reaction_energy": 3, "error": 1, "type": "[1,3] hydrogen shift"}]}
{"reactant": "C[SiH2]C(=O)N=C=CN", "reactions_kcal_mol": [{"product": "C[SiH]1O/C1=N/C=C\\N", "reaction_energy": -21, "error": 1}, {"product": "C[SiH2]C(=O)N[C]C=N", "reaction_energy": 14, "error": 1, "type": "[1,4] hydrogen shift"}, {"product": "C[SiH2]c1ncc(N)o1", "reaction_energy": -37, "error": 1}, {"product": "C[SiH2]C(=O)/N=C/C=N", "reaction_energy": -16, "error": 1, "type": "[1,3] hydrogen shift"}, {"product": "C[SiH2]C1(O)N=C1C=N", "reaction_energy": 14, "error": 1}]}
{"reactant": "C=C(F)S/N=C\\N", "reactions_kcal_mol": [{"product": "CC(F)=S=NC=N", "reaction_energy": 24, "error": 1, "type": "[1,6] hydrogen shift"}]}